[R]C=CO with phenol (addition): calculated barriers against R (gas phase, no zero-point energy; relative to separate molecules; lowest routes found)

R = bromo: O/C=C/Br.Oc1ccccc1 → O=C1C=CC=C[C@H]1[C@H](O)CBr

| R | barrier (kJ/mol) | reaction energy (kJ/mol) |
|---|---|---|
| methylthio | 129 ± 4 | -22 ± 4 |
| amino | 139 ± 3 | -33 ± 3 |
| H | 132 ± 2 | -30 ± 2 |
| methoxy | 165 ± 2 | -29 ± 2 |
| fluoro | 148 ± 3 | -42 ± 3 |
| bromo | 139 ± 3 | -37 ± 3 |